Computed reactions, easiest found (gas phase, no zero-point energy; reactants and products apart; closed-shell steps only; machine-learned potential, ±0.8 kcal/mol)

C=CCC(=O)SC.Oc1ccccc1
1. CSC(=O)C[C@H]1C[C@@H]2C=C[C@H]1C(O)=C2; activation energy 34.2 kcal/mol; ΔE -0.3 kcal/mol
C=C(C)CC(=O)SC.Oc1ccccc1
1. CSC(=O)CC(C)COc1ccccc1; activation energy 56.7 kcal/mol; ΔE -14.4 kcal/mol
CSC(C)=O.Oc1ccccc1
1. CS[C@](C)(O)[C@@H]1C=CC=CC1=O; activation energy 31.4 kcal/mol; ΔE +14.2 kcal/mol
2. CC(=O)Oc1ccccc1.CS; activation energy 41.6 kcal/mol; ΔE +1.4 kcal/mol
3. CS[C@]1(C)O[C@@H]2C=C[C@@]1(O)C=C2; activation energy 56.1 kcal/mol; ΔE +37.2 kcal/mol
4. C=C(O[C@H]1C=CC=C[C@@H]1O)SC; activation energy 70.7 kcal/mol; ΔE +45.0 kcal/mol
5. CSC(=O)C[C@@H]1C=C[C@@H](O)C=C1; activation energy 77.5 kcal/mol; ΔE +15.3 kcal/mol